Calculated reaction energies (gas phase, no zero-point energy; products apart; closed-shell steps only)

reaction, reaction energy (kcal/mol)
C=N[C@@](N)(O)[C@@H](Cl)CC >> C=NC(=O)C(Cl)CC.N  8.7 ± 0.6
C[BH-](C)OC(=[NH2+])CF >> CB(C)OC(N)CF  -24.1 ± 0.6
O=CC1NCCCO1 >> O=C/C=[NH+]/CCC[O-]  51.0 ± 0.6
O=CC1NCCCO1 >> N=CCCO/C=C\O  19.3 ± 0.6
O=CC1NCCCO1 >> O=C/C=N\CCCO  14.8 ± 0.6
O=CC1NCCCO1 >> C1=NCCCO1.C=O  16.6 ± 0.6
O=CC1NCCCO1 >> O/C=C1/NCCCO1  6.6 ± 0.6
O=CC1NCCCO1 >> O[C@@H]1[C@H]2CN[C@@H]1OC2  -0.9 ± 0.6
O=CC1NCCCO1 >> CCCNC(=O)C=O  -20.2 ± 0.6
O=CC1NCCCO1 >> C=NC(C=O)OCC  17.4 ± 0.6
NOC(=O)[C@@H]1CC[C@H]1N >> N=CCC/C=C(/O)ON  19.6 ± 0.6
NOC(=O)[C@@H]1CC[C@H]1N >> NO/C(O)=C1\CCC1N  25.9 ± 0.6
NOC(=O)[C@@H]1CC[C@H]1N >> CCC(C=N)C(=O)ON  -6.8 ± 0.6
C=C=C(OC)P(CC)NO >> C=C/C(OC)=P(/CC)=[NH+]/[O-]  13.1 ± 2.1
C=C=C(OC)P(CC)NO >> CC#COC.CC/P=N\O  30.2 ± 0.7
C=C=C(OC)P(CC)NO >> C=C/C(OC)=P(/CC)=N/O  16.4 ± 0.7
C=C=C(OC)P(CC)NO >> C=C=C(OC)P(=N)(O)CC  -53.8 ± 0.7
C=C=C(OC)P(CC)NO >> C=C.C=C/C(OC)=P/NO  18.2 ± 0.7
C=C(S)C#CC(C)=S >> CC(=S)C#CC(C)=S  -3.4 ± 0.6
C=C(S)C#CC(C)=S >> C=C1S/C1=C/C(C)=S  -4.6 ± 0.6
C=C(S)C#CC(C)=S >> C=C1SC1=C=C(C)S  15.5 ± 0.6